Easiest reactions found, calculated (electronic energies, gas phase; reactants and products apart; closed-shell steps only; ±0.6 kcal/mol)

From C=C(C=O)CC(N)(S)NC
→ C=C(C=O)CC([NH3+])([S-])NC: activation energy 28.8 kcal/mol, reaction energy 16.2 kcal/mol
→ C=C(C=O)CC(N)([S-])[NH2+]C: activation energy 29.3 kcal/mol, reaction energy 9.0 kcal/mol
→ C=C(C=O)CC(=S)NC.N: activation energy 32.6 kcal/mol, reaction energy -7.2 kcal/mol
→ C=C1C[C@](N)(NC)S[C@H]1O: activation energy 39.2 kcal/mol, reaction energy -7.4 kcal/mol
→ CNC1(N)C/C(=C/O)CS1: activation energy 42.3 kcal/mol, reaction energy -6.0 kcal/mol
→ C=C(C=O)C/C(S)=N/C.N: activation energy 56.8 kcal/mol, reaction energy 5.9 kcal/mol

---

From CC1OOC1=O.CC=C=C=CCl
→ C[C@H]1C#C[C@@H](Cl)O[C@]12OO[C@H]2C: activation energy 45.8 kcal/mol, reaction energy 20.0 kcal/mol

---

From N=C(CCO)OCO
→ C=O.NC(=O)CCO: activation energy 40.2 kcal/mol, reaction energy 0.1 kcal/mol
→ C=C(N)OCO.C=O: activation energy 40.7 kcal/mol, reaction energy 29.8 kcal/mol
→ O=C(CCO)NCO: activation energy 49.6 kcal/mol, reaction energy -19.1 kcal/mol
→ C=O.N=C(O)CCO: activation energy 52.8 kcal/mol, reaction energy 13.7 kcal/mol
→ C=CC(=N)OCO.O: activation energy 62.9 kcal/mol, reaction energy 7.8 kcal/mol
→ N#CCCO.OCO: activation energy 63.6 kcal/mol, reaction energy 8.8 kcal/mol
→ C=O.CC(=N)OCO: activation energy 95.1 kcal/mol, reaction energy 14.3 kcal/mol

---

From CC[C@H](O)[C@@H](C)N(C)O
→ C=N[C@H](C)[C@@H](O)CC.O: activation energy 55.7 kcal/mol, reaction energy -23.4 kcal/mol
→ CCC(O)/C(C)=N\C.O: activation energy 67.4 kcal/mol, reaction energy -20.3 kcal/mol
→ C/C=C\C(C)N(C)O.O: activation energy 76.5 kcal/mol, reaction energy 14.3 kcal/mol
→ C=CC(O)CC.CNO: activation energy 81.4 kcal/mol, reaction energy 23.7 kcal/mol
→ CCC=O.CCN(C)O: activation energy 94.4 kcal/mol, reaction energy 13.8 kcal/mol